Computed reactions and their energies (gas phase, no zero-point energy; reactants and products apart; closed-shell steps only; ±0.6 kcal/mol)

product, reaction energy (kcal/mol)

**C=CSCCF.CB1CC(=O)C1**
CB1C=C(OC(C)SCCF)C1	-15.0  (addition)
CB1C=C(OCCSCCF)C1	-12.9  (addition)

---

**CC(C)CC(=O)OCF**
C=C(O)OCF.C=CC	51.3  (loss of propene)
CC(C)C=C=O.OCF	40.4
CC(C)/C=C(\O)OCF	28.6  ([1,3] hydrogen shift)
C=C(C)C.O[C]OCF	70.7
CC1(C)CC1(O)OCF	33.0
CC(C)COCF.[C-]#[O+]	22.5  (loss of carbon monoxide)

---

**O=C(C[SiH3])OCCl**
C=C(O[SiH3])OCCl	4.8  ([1,3] shift of a group)
O/C(=C\[SiH3])OCCl	20.9  ([1,3] hydrogen shift)

---

**Br.CC(=O)OCc1ccc(F)cc1**
CC(=O)OCC1=CCC(F)(Br)C=C1	11.8  (addition)
CC(=O)OCC1=CC(Br)C(F)=CC1	12.7  (addition)
CC(=O)OCC1(Br)C=CC(F)=CC1	12.2  (addition)
CC(=O)OC[C@]1(Br)C=C[C@H](F)C=C1	14.0  (addition)
CC(=O)OCC1=C[C@@H](Br)[C@H](F)C=C1	14.0  (addition)
C.O=C(Br)OCc1ccc(F)cc1	5.3

---

**COC(=O)CO.F**
COC(O)(F)CO	0.5  (addition)
CO.O=C(F)CO	11.8
COC(=O)CF.O	4.4
CO.COC(=O)F	7.8

---

**CC(=O)OCC#N.O=COO**
CC(=O)OCC(=N)OOC=O	-9.4  (addition)

---

**O=C(CS)OCCCO**
OCCCOC1(O)CS1	26.1
O=C1CS1.OCCCO	37.0
C=CCOC(=O)CS.O	13.3  (loss of water)
OCCCO/C(O)=C\S	23.8  ([1,3] hydrogen shift)
C=CCO.O=C(O)CS	16.8
C=O.CCOC(=O)CS	18.1  (loss of formaldehyde)

---

**CBC.CC(=O)OCCCO**
CB(C)OCCCO.CC=O	-24.0
CBCC(C)(O)OCCCO	5.3  (addition)